Computed reactions, easiest found (gas phase, no zero-point energy; reactants and products apart; closed-shell steps only; machine-learned potential, ±0.6 kcal/mol)

{
  "reactant": "CCC(=O)N[SiH](C)NN",
  "reactions_kcal_mol": [
    {
      "product": "CC/C(O)=N\\[SiH](C)NN",
      "reaction_energy": 14.2,
      "barrier": 48.6,
      "type": "[1,3] hydrogen shift"
    },
    {
      "product": "CCC(=O)N[Si](C)(N)N",
      "reaction_energy": -61.6,
      "barrier": 65.0
    },
    {
      "product": "C/C=C(\\O)N[SiH](C)NN",
      "reaction_energy": 22.6,
      "barrier": 72.4,
      "type": "[1,3] hydrogen shift"
    },
    {
      "product": "CC=C=O.C[SiH](N)NN",
      "reaction_energy": 40.7,
      "barrier": 79.6
    },
    {
      "product": "CC.C[SiH](N=C=O)NN",
      "reaction_energy": 6.3,
      "barrier": 86.0,
      "type": "loss of ethane"
    },
    {
      "product": "CC.C[SiH]1NNC(=O)N1",
      "reaction_energy": 3.9,
      "barrier": 87.9,
      "type": "loss of ethane"
    }
  ]
}

{
  "reactant": "C=NOCC(=C)OCC",
  "reactions_kcal_mol": [
    {
      "product": "C=C(CCN=O)OCC",
      "reaction_energy": 2.2,
      "barrier": 37.7,
      "type": "[3,3] sigmatropic shift"
    },
    {
      "product": "C=C.C=NOCC(C)=O",
      "reaction_energy": 6.7,
      "barrier": 48.9,
      "type": "loss of ethylene"
    },
    {
      "product": "C#N.C=C(CO)OCC",
      "reaction_energy": -26.4,
      "barrier": 59.8,
      "type": "loss of hydrogen cyanide"
    }
  ]
}

{
  "reactant": "COC=C=C(O)CCl",
  "reactions_kcal_mol": [
    {
      "product": "CO/C=C/C(=O)CCl",
      "reaction_energy": -27.5,
      "barrier": 40.2,
      "type": "[1,3] hydrogen shift"
    },
    {
      "product": "C#CC(=O)CCl.CO",
      "reaction_energy": 14.5,
      "barrier": 44.5,
      "type": "loss of methanol"
    },
    {
      "product": "C=C(O)C#COC.Cl",
      "reaction_energy": 24.8,
      "barrier": 54.5,
      "type": "loss of hydrogen chloride"
    },
    {
      "product": "C#CC(O)CCl.C=O",
      "reaction_energy": 17.3,
      "barrier": 55.7,
      "type": "loss of formaldehyde"
    },
    {
      "product": "C/C(C=O)=C(\\O)CCl",
      "reaction_energy": -37.7,
      "barrier": 64.5,
      "type": "[1,3] shift of a group"
    },
    {
      "product": "CCl.COC=C=C=O",
      "reaction_energy": 6.6,
      "barrier": 96.4,
      "type": "loss of chloromethane"
    }
  ]
}

{
  "reactant": "C/C=C1\\NC1C.S=C=C1C=CS1",
  "reactions_kcal_mol": [
    {
      "product": "C[C@@H]1N=C1[C@H](C)[C@@H]1CSC1=C=S",
      "reaction_energy": -34.1,
      "barrier": 31.0,
      "type": "addition"
    },
    {
      "product": "C[C@@H]1N[C@@]12C(=S)C1=C[C@H](S1)[C@@H]2C",
      "reaction_energy": -9.2,
      "barrier": 34.1,
      "type": "[4+2] cycloaddition"
    }
  ]
}

{
  "reactant": "F[C@@H]1C/C1=C1/CO[C@@H]1[SiH3]",
  "reactions_kcal_mol": [
    {
      "product": "FC1C/C1=C1/CO[SiH2]C1",
      "reaction_energy": -61.5,
      "barrier": 41.9
    },
    {
      "product": "OC/C(C=[SiH2])=C1/CC1F",
      "reaction_energy": -2.4,
      "barrier": 57.7
    },
    {
      "product": "F.[SiH3]C1OC=C1C1=CC1",
      "reaction_energy": 18.1,
      "barrier": 72.9,
      "type": "loss of hydrogen fluoride"
    },
    {
      "product": "F.[SiH3]C1OCC1=C1C=C1",
      "reaction_energy": 29.6,
      "barrier": 73.7,
      "type": "loss of hydrogen fluoride"
    }
  ]
}

{
  "reactant": "N=C=C(CS)C(=O)O",
  "reactions_kcal_mol": [
    {
      "product": "N#CC(CS)=C(O)O",
      "reaction_energy": -2.3,
      "barrier": 35.9,
      "type": "[1,5] hydrogen shift"
    },
    {
      "product": "C=C(C#N)C(=O)O.S",
      "reaction_energy": 1.2,
      "barrier": 36.6,
      "type": "loss of hydrogen sulfide"
    },
    {
      "product": "O=C(O)C1=[C-][NH2+]SC1",
      "reaction_energy": 41.3,
      "barrier": 44.6
    },
    {
      "product": "N=C=C1CSC1(O)O",
      "reaction_energy": 28.9,
      "barrier": 49.2
    },
    {
      "product": "N#CC(=C=O)CS.O",
      "reaction_energy": 17.9,
      "barrier": 49.5,
      "type": "loss of water"
    },
    {
      "product": "C=S.N=C=C=C(O)O",
      "reaction_energy": 62.5,
      "barrier": 61.6
    },
    {
      "product": "N=C=CCS.O=C=O",
      "reaction_energy": 0.1,
      "barrier": 62.1,
      "type": "loss of carbon dioxide"
    },
    {
      "product": "N#CC(CS)C(=O)O",
      "reaction_energy": -17.4,
      "barrier": 63.4
    }
  ]
}